Calculated reactions and barriers (gas phase, electronic energies; relative to the pair in contact; from a machine-learned potential, ±0.7 kcal/mol)

C[C:2]#[O+].N#C/C=C\C(O)=[O:1] → C[C:2](=O)[O:1]C(=[OH+])/C=C\C#N (addition): formed O1–C2; barrier 9.5 kcal/mol, energy change +4.7 kcal/mol

C[C:3]#[O+:4].N#C/[CH:1]=C\C(O)=[O:2] → C[C:3]1=[O+:4][CH:1](C#N)C=C(O)[O:2]1 ([4+2] cycloaddition): formed C1–O4, O2–C3; barrier 35.5 kcal/mol, energy change +23.5 kcal/mol